Addition, calculated reaction energy and barrier (gas phase, electronic energies; relative to separate molecules; ±3 kJ/mol)

reaction energy, barrier in kJ/mol
COC(=O)OCC(=O)O.c1c[nH]cn1 → COC(=O)OCC(=O)OC1CN=CN1: +9, 141
COC(=O)OCC(C)=O.CS → COC(=O)OCC(C)(O)SC: -53, 151
CO.COC(=O)OCP(C)C → COC(O)(OC)OCP(C)C: +17, 176
C#N.CC#CCOC(=O)OC → C=C=C(COC(=O)OC)N=C: -6, 186
COC(=O)OCP(C)C.O → COC(O)(O)OCP(C)C: +27, 194
C#CCOC(=O)OC.F → C=C(F)COC(=O)OC: -120, 204